Computed reactions, easiest found (gas phase, electronic energies; products apart; from a machine-learned potential)

reaction, barrier, reaction energy (kcal/mol)
CCC#CN(O)CB(C)S>>CCC1=CN(O)CB(C)S1,47.0 ± 2.2,-40.6 ± 0.7
CCC#CN(O)CB(C)S>>CCC(O)=C=NCB(C)S,48.9 ± 2.2,-42.2 ± 0.7
CCC#CN(O)CB(C)S>>CCC=C=[N+]([O-])CB(C)S,51.8 ± 0.7,-2.8 ± 0.7
C/C(F)=N/C1=CC1>>C=C[C]/N=C(/C)F,26.2 ± 0.5,4.4 ± 0.5
C/C(F)=N/C1=CC1>>C=C[C]/N=C(\C)F,30.7 ± 0.5,6.2 ± 0.5
C/C(F)=N/C1=CC1>>C=C(F)N=C1CC1,62.4 ± 0.5,-7.0 ± 0.5
C/C(F)=N/C1=CC1>>C=C=NC1=CC1.F,62.5 ± 0.5,31.3 ± 0.5
C/C(F)=N/C1=CC1>>CC(F)N=C1C=C1,66.9 ± 0.5,3.6 ± 0.5
C/C(F)=N/C1=CC1>>C=C(F)NC1=CC1,71.0 ± 0.5,7.3 ± 0.5
C=C(C)[C@@](N)(S)[C@@](C)(F)Cl>>C=C(C)[C@@]([NH3+])([S-])[C@@](C)(F)Cl,29.6 ± 0.7,17.5 ± 0.7
C=C(C)[C@@](N)(S)[C@@](C)(F)Cl>>C=C(C)C(=N)C(C)(F)Cl.S,40.5 ± 0.7,12.8 ± 0.7
C=C(C)[C@@](N)(S)[C@@](C)(F)Cl>>C=C(C)C(N)(S)C(=C)F.Cl,50.0 ± 0.7,19.6 ± 0.7
C=C(C)[C@@](N)(S)[C@@](C)(F)Cl>>C=C(C)C(C)(F)C(N)=S.Cl,52.9 ± 0.7,-5.2 ± 0.7
C=C(C)[C@@](N)(S)[C@@](C)(F)Cl>>C=C(F)Cl.CC(C)=C(N)S,63.0 ± 0.7,24.0 ± 0.7
C=C(C)[C@@](N)(S)[C@@](C)(F)Cl>>C=C(C)C(N)(S)C(=C)Cl.F,63.1 ± 0.7,15.0 ± 0.7
C=C(C)[C@@](N)(S)[C@@](C)(F)Cl>>CC1(C)N[C@]1(S)[C@@](C)(F)Cl,75.3 ± 0.7,8.7 ± 0.7